Calculated relative energies of isomers, kcal/mol (gas phase, no zero-point energy; best shapes found; ±0.3 kcal/mol)

O=CCP < OCC=P < PC1CO1
0.0, 13.1, 26.2